Computed reactions and their energies (gas phase, electronic energies; products apart, ions in contact; closed-shell steps only; ±2 kJ/mol)

From N#CCC([O-])c1cccs1
→ CC(=O)c1cccs1.[C-]#N: ΔE = -32 kJ/mol  (loss of cyanide)
→ [C-]#[N+]CC([O-])c1cccs1: ΔE = 96 kJ/mol  ([1,2] shift of a group)
From C1=NN2OC=C2C1
→ O=CC1=NN=CC1: ΔE = -308 kJ/mol  (ring opening)
From ON(CCl)C(P)Cl
→ Cl.ON(C=P)CCl: ΔE = 45 kJ/mol  (loss of hydrogen chloride)
→ OC(P)N(Cl)CCl: ΔE = -29 kJ/mol
→ O.PC(Cl)/N=C/Cl: ΔE = -89 kJ/mol  (loss of water)
→ O.P/C(Cl)=N\CCl: ΔE = -102 kJ/mol  (loss of water)
→ O=NCCl.PCCl: ΔE = 107 kJ/mol